Isomers by computed energy, kcal/mol (gas phase, electronic energies; best shapes found)

C/C([SiH3])=C\C(=O)C(F)Cl < C=C([SiH3])/C=C(\O)C(F)Cl < C/C([SiH3])=C\C(O)=C(/F)Cl < CC(=[SiH2])/C=C(\O)C(F)Cl < C=C([SiH3])[C@@H]1O[C@H]1[C@H](F)Cl < C[C@@]1([SiH3])C=C([C@H](F)Cl)O1
0.0, 5.3 ± 0.6, 10.7 ± 0.6, 22.2 ± 0.6, 23.7 ± 0.6, 24.8 ± 0.6

NC/C=N/C[SiH3] < N/C=C/NC[SiH3] < NC1CN1C[SiH3] < [CH2-]/[N+]([SiH3])=C/CN < NC/C=[NH+]/C[SiH2-]
0.0, 5.0 ± 0.4, 15.1 ± 0.4, 27.8 ± 0.4, 42.3 ± 0.4

C/C(=N\O)C1CCCC1 < C/C(=[NH+]\[O-])C1CCCC1 < CC1=CCCCCN1O
0.0, 10.5 ± 0.6, 16.1 ± 0.6

C=C/C(C)=C(/C=O)CSC < C=C/C(C)=C1/COCSC1 < C=C1COCSC/C=C\1C < C=CC(C)C(=C)COC=S < C=C=C(C)C(=C)COCS
0.0, 4.8 ± 0.7, 8.6 ± 0.7, 11.0 ± 0.7, 31.0 ± 0.7

CC#CC1CSCN1 < CC=C=C/N=C/SC < CC1=C=CNCSC1 < C=NC=C=C(C)SC < CC#C/C=N/CSC < C=C=C=CNCSC
0.0, 8.6 ± 0.6, 11.1 ± 0.6, 13.2 ± 0.6, 13.3 ± 0.6, 24.1 ± 0.6

C=C(C)CCC=C1C=CC(=[NH2+])C=C1 < C[C+]1CCC(c2ccc(N)cc2)C1 < Nc1ccc(C2CC[CH+]CC2)cc1 < C[C+]1CCC(C2=CCC(=N)C=C2)C1
0.0, 10.3 ± 0.9, 20.6 ± 0.9, 42.5 ± 0.9

CC(Cl)NC(=O)F < CC(N)(Cl)C(=O)F < C[C@@]1(Cl)N[C@]1(O)F < C[C-](Cl)/[NH+]=C(\O)F
0.0, 12.2 ± 0.5, 41.7 ± 0.5, 75.9 ± 0.5

CC(C)=N[C@@]1(C)ONC[C@H]1C < C=CCNOC(C)N=C(C)C < C=CCNOC(C)NC(=C)C
0.0, 19.9 ± 0.8, 24.1 ± 0.8

CS(=O)(=O)C/N=C/CF < CS(=O)(=O)CN/C=C/F < CS(=O)([O-])=C/[NH+]=C/CF < CS(=O)(O)=C/N=C/CF < C=S(=O)(O)C/N=C/CF
0.0, 6.9 ± 0.6, 24.8 ± 0.6, 40.1 ± 0.6, 46.3 ± 0.6

CC(=C=CO)N(C)[SiH3] < C[C-](/C=C\O)[N+](C)=[SiH2] < CC(=C=C[O-])[NH+](C)[SiH3]
0.0, 12.7 ± 0.6, 36.0 ± 0.6